Loss of ethylene: 12 computed examples (gas phase, no zero-point energy; products apart; closed-shell steps only; machine-learned potential)

(barrier, reaction energy; kcal/mol)
- CCOC(=O)C(=O)CSO → C=C.O=C(O)C(=O)CSO: 53 ± 1, 19 ± 1
- C=C=C(SCC)[C@H](C)[C@H](C)Br → C=C.C=CC(=S)[C@H](C)[C@H](C)Br: 47 ± 1, 13 ± 1
- C=C(CC)C(=O)NCC → C=C.C=C(CC)C(=N)O: 65 ± 1, 33 ± 1
- CCC(/C=C(/C)Cl)CO → C=C.CC(Cl)/C=C/CO: 62 ± 1, 28 ± 1
- CCS/C(F)=C\Cl → C=C.FC(=S)CCl: 46 ± 1, 18 ± 1
- CCCOC(F)(F)Cl → C=C.COC(F)(F)Cl: 95 ± 2, 29 ± 1
- CCC(C(N)=O)N(C)[SiH3] → C=C.CN([SiH3])/C=C(\N)O: 70 ± 1, 49 ± 1
- C=CCNC(C)C → C=C.C=NC(C)C: 72 ± 1, 19 ± 1
- CCC(/C=C(/C)Cl)CO → C=C.CC(Cl)/C=C\CO: 67 ± 1, 30 ± 1
- CCSC=C=C=O → C=C.O=C=CC=S: 46 ± 1, 12 ± 1
- CCC1(OC)C=C(C)C1 → C=C.COC1=CC(C)C1: 65 ± 1, 25 ± 1
- CCCC[C@H](C)[C@H](C=N)CC → C=C.CCCCC(C)/C=C\N: 63 ± 1, 26 ± 1